Loss of hydrogen sulfide: 10 computed examples (gas phase, electronic energies; products apart; closed-shell steps only; from a machine-learned potential)

barrier, reaction energy in kJ/mol
- OC1=C(CS)CC1 → C=C1CCC1=O.S: 157 ± 2, 42 ± 2
- CBS/C(CN1CC1)=N/PS → CBS/C(=C/N1CC1)N=P.S: 222 ± 3, 171 ± 3
- SC1CCCS1 → C1=CSCC1.S: 240 ± 2, 80 ± 2
- OC1=C(CS)CC1 → C=C1CC=C1O.S: 257 ± 2, 99 ± 2
- CC[C@@H](S)[C@@H](C)CPCS → CC/C=C(\C)CPCS.S: 279 ± 3, 75 ± 3
- CC[C@@H](S)[C@@H](C)CPCS → C/C=C/C(C)CPCS.S: 292 ± 3, 80 ± 3
- CCCSC(C)(C)S → C=C(C)SCCC.S: 300 ± 9, 85 ± 2
- NC1CCC(CS)=N1 → C=C1CCC(N)=N1.S: 308 ± 2, 37 ± 2
- CC(CCF)CCS → C=CC(C)CCF.S: 308 ± 2, 84 ± 2
- C[C@@H](S)[C@H](C#N)CS → C=C(C#N)C(C)S.S: 312 ± 2, 86 ± 2